[R]C1CS1: computed barriers against R (gas phase, no zero-point energy; closed-shell steps only; lowest routes found; ±0.5 kcal/mol)

R = methoxy: COC1CS1 → COCC=S

R,barrier / kcal/mol,reaction energy / kcal/mol
isopropenyl,52,2
4-fluorophenyl,51,3
amino,45,5
hydroxy,50,1
4-pyridyl,53,3
2-furyl,48,2
methoxy,51,6
4-aminophenyl,49,3
2-thienyl,49,3
acetyl,54,3
4-methoxyphenyl,50,3
formyl,57,5
dimethylamino,41,6
phenyl,51,3